Calculated reactions and barriers (electronic energies, gas phase; products apart; closed-shell steps only; from a machine-learned potential)

C[C@@H:1]1[C@H](CCCl)N1[NH2:2]>>C[C-:1]1C(CCCl)N1[NH3+:2]
broken C1-H3; formed N2-H3
activation energy 68.7 ± 0.6 kcal/mol; ΔE = +67.9 ± 0.6 kcal/mol


COC(=O)[C@H:2]1[CH2:1][C@@H:3]1C=[CH2:4]>>COC(=O)/[CH:2]=[CH:1]/[CH:3]=C\[CH3:4]
broken C1-H5, C2-C3; formed C4-H5
activation energy 59.1 ± 2.0 kcal/mol; ΔE = -10.5 ± 0.4 kcal/mol

C=C[C@H]1C[C@@H:1]1C(OC)=[O:2]>>C=CC1C/[C:1]1=C(\OC)[OH:2]
broken C1-H3; formed O2-H3
activation energy 79.4 ± 0.4 kcal/mol; ΔE = +38.5 ± 0.4 kcal/mol

C=[CH:3][C@H:2]1C[C@@H:1]1C(OC)=[O:4]>>C=[C:3]=[CH:2]C/[CH:1]=C(\OC)[OH:4]
broken C1-C2, C3-H5; formed O4-H5
activation energy 89.0 ± 0.4 kcal/mol; ΔE = +36.2 ± 0.4 kcal/mol


CN[B:1](C)[CH2:2][NH:3][OH:4]>>CN[B:1](C)[OH:4].[CH2:2]=[NH:3]
broken B1-C2, N3-O4; formed B1-O4
activation energy 31.1 ± 0.5 kcal/mol; ΔE = -47.2 ± 0.5 kcal/mol

CNB(C)[CH2:1][NH:2][OH:3]>>CNB(C)[CH:1]=[NH:2].[OH2:3]
broken C1-H4, N2-O3; formed O3-H4
activation energy 55.5 ± 0.5 kcal/mol; ΔE = -24.5 ± 0.5 kcal/mol

CNB(C)[CH2:1][NH:2][OH:3]>>CNB(C)[CH3:1].[NH:2]=[O:3]
broken C1-N2, O3-H4; formed C1-H4
activation energy 104.5 ± 0.5 kcal/mol; ΔE = +26.7 ± 2.1 kcal/mol


CCC(=[S:1])[C@H:2]1[C@@H](F)[C@H:3]1[OH:4]>>CC/C([SH:1])=[CH:2]\C(F)[CH:3]=[O:4]
broken C2-C3, O4-H5; formed S1-H5
activation energy 28.6 ± 0.6 kcal/mol; ΔE = -18.5 ± 0.6 kcal/mol

CCC(=[S:1])[C@@H:2]1[C@H](O)[C@@H]1F>>CC/C([SH:1])=[C:2]1/[C@H](O)[C@@H]1F
broken C2-H3; formed S1-H3
activation energy 57.9 ± 0.6 kcal/mol; ΔE = +9.5 ± 0.6 kcal/mol


CONC(C)[C:1](=[NH:2])[Br:3]>>CONC(C)[C:1]#[N:2].[BrH:3]
broken C1-Br3, N2-H4; formed Br3-H4
activation energy 33.5 ± 0.6 kcal/mol; ΔE = +7.4 ± 0.6 kcal/mol

C[O:1][NH:2][CH:3](C)C(=N)Br>>C[C:3](C(=N)Br)=[NH:2].C[OH:1]
broken O1-N2, C3-H4; formed O1-H4
activation energy 56.0 ± 0.6 kcal/mol; ΔE = -20.8 ± 0.6 kcal/mol

C[O:1][NH:2][CH:3](C)[C:4](=N)Br>>C[CH:3]=[NH:2].C[O:1][C:4](=N)Br
broken O1-N2, C3-C4; formed O1-C4
activation energy 64.3 ± 0.6 kcal/mol; ΔE = -20.3 ± 0.6 kcal/mol

CON[CH:1](C)C(Br)=[NH:2]>>CON/[C:1](C)=C(\Br)[NH2:2]
broken C1-H3; formed N2-H3
activation energy 72.2 ± 0.6 kcal/mol; ΔE = +5.7 ± 0.6 kcal/mol

C[O:1][NH:2][CH:3](C)[C:4](=N)Br>>C[O:1][CH:3](C)[NH:2][C:4](=N)Br
broken O1-N2, C3-C4; formed O1-C3, N2-C4
activation energy 83.4 ± 0.7 kcal/mol; ΔE = -40.5 ± 0.6 kcal/mol


C(=[CH2:1])[CH2:2][C:3](N1C[SiH2]C1)=[NH:4]>>C([CH3:1])=[CH2:2].C1[SiH2]CN1[C:3]#[N:4]
broken C2-C3, N4-H5; formed C1-H5
activation energy 52.3 ± 0.6 kcal/mol; ΔE = +19.2 ± 0.6 kcal/mol

C=CCC(=N)[N:1]1C[SiH2:2]C1>>C=CCC(=N)[NH+:1]1C[SiH-:2]C1
broken Si2-H3; formed N1-H3
activation energy 63.3 ± 0.6 kcal/mol; ΔE = +45.1 ± 0.6 kcal/mol

C=C[CH2:1]C(=N)[N:2]1C[SiH2]C1>>C=C/[CH:1]=C(\[NH-])[NH+:2]1C[SiH2]C1
broken C1-H3; formed N2-H3
activation energy 65.8 ± 0.6 kcal/mol; ΔE = +38.7 ± 0.6 kcal/mol

C=CC[C:1](=[NH:2])[N:3]1C[SiH2:4][CH2:5]1>>C1[N:3]([CH3:5])[SiH2:4]1.C=CC[C:1]#[N:2]
broken C1-N3, N2-H6, Si4-C5; formed N3-Si4, C5-H6
activation energy 79.2 ± 0.6 kcal/mol; ΔE = +19.3 ± 0.6 kcal/mol